Computed barriers and reaction energies (electronic energies, gas phase; reactants and products apart; machine-learned potential)

N#CC(=[O:1])[O:2][C:3](=O)[CH2:4]F → N#CC([OH:1])=[O:2].O=[C:3]=[CH:4]F (fragmentation): broken O2–C3, C4–H5; formed O1–H5; barrier 175 ± 3 kJ/mol, energy change +145 ± 3 kJ/mol

N#[C:1][C:2](=O)[O:3][C:4](=O)CF → N#[C:1][C:4](=O)CF.O=[C:2]=[O:3] (loss of carbon dioxide): broken C1–C2, O3–C4; formed C1–C4; barrier 206 ± 3 kJ/mol, energy change -59 ± 3 kJ/mol

N#CC(=O)OC(=[O:1])[CH2:2]F → N#CC(=O)O/C([OH:1])=[CH:2]\F ([1,3] hydrogen shift): broken C2–H3; formed O1–H3; barrier 321 ± 3 kJ/mol, energy change +71 ± 3 kJ/mol

* * *

C/C([CH2:1][CH2:2][OH:3])=[N:4]\CN → CC(=[CH2:1])[NH:4]CN.[CH2:2]=[O:3] (loss of formaldehyde): broken C1–C2, O3–H5; formed N4–H5; barrier 141 ± 2 kJ/mol, energy change +103 ± 2 kJ/mol

OCC/C(=N/[CH2:2][NH2:3])[CH3:1] → OCCC(N=[CH2:2])=[CH2:1].[NH3:3] (loss of ammonia): broken C1–H4, C2–N3; formed N3–H4; barrier 179 ± 2 kJ/mol, energy change +84 ± 2 kJ/mol

C/C([CH2:1]C[OH:2])=[N:3]\CN → C/C(=[CH:1]/C[OH:2])[NH:3]CN (rearrangement): broken C1–H4, O2–H5; formed O2–H4, N3–H5; barrier 252 ± 2 kJ/mol, energy change +21 ± 2 kJ/mol

C/C(=N\CN)[CH2:1][CH2:2][OH:3] → C/C(=N\CN)[CH:1]=[CH2:2].[OH2:3] (loss of water): broken C1–H4, C2–O3; formed O3–H4; barrier 296 ± 2 kJ/mol, energy change +63 ± 2 kJ/mol

* * *

CC(S)[P:1](C)C.NC1=N[C:2]CC1 → CC(S)[P:1](C)(C)=[C:2]1CCC(N)=N1 (addition): formed P1–C2; barrier -31 ± 4 kJ/mol, energy change -186 ± 4 kJ/mol

* * *

CC(Cl)[S:1][CH:2](O)[OH:3] → CC(Cl)[SH:1].O[CH:2]=[O:3] (loss of formic acid): broken S1–C2, O3–H4; formed S1–H4; barrier 151 ± 2 kJ/mol, energy change -4 ± 2 kJ/mol

OC(O)S[CH:2]([CH3:1])[Cl:3] → OC(O)S[CH:2]=[CH2:1].[ClH:3] (loss of hydrogen chloride): broken C1–H4, C2–Cl3; formed Cl3–H4; barrier 186 ± 2 kJ/mol, energy change +81 ± 2 kJ/mol

CC(Cl)S[CH:1]([OH:2])[OH:3] → CC(Cl)S[CH:1]=[O:3].[OH2:2] (loss of water): broken C1–O2, O3–H4; formed O2–H4; barrier 192 ± 2 kJ/mol, energy change +13 ± 2 kJ/mol

OC(O)[S:3][CH:2](Cl)[CH3:1] → Cl[CH:2]=[CH2:1].OC(O)[SH:3] (fragmentation): broken C1–H4, C2–S3; formed S3–H4; barrier 305 ± 9 kJ/mol, energy change +107 ± 2 kJ/mol

* * *

F[B-:2](F)([N+]#[C:1]C1C=CCC1)[F:3] → F[B:2](F)/N=[C:1](/C1C=CCC1)[F:3] ([1,3] shift of a group): broken B2–F3; formed C1–F3; barrier 167 ± 3 kJ/mol, energy change +84 ± 3 kJ/mol

* * *

CN(N)CC[SH:1].F/C=N\O[CH:3]=[NH:2] → CN(N)CC[S:1][CH:3](O/N=C\F)[NH2:2] (addition): broken S1–H4; formed S1–C3, H4–N2; barrier 142 ± 4 kJ/mol, energy change -52 ± 4 kJ/mol